Isomers by computed energy, kJ/mol (electronic energies, gas phase; best shapes found; ±2 kJ/mol)

| isomer | energy |
|---|---|
| CCSCC(C)(P)C=O | 0 |
| CCSC[C@@]1(C)P[C@H]1O | 26 |
| CCS/C=C(/C)C(O)P | 30 |

| isomer | energy |
|---|---|
| C[C@H]1C[C@@H](F)N1 | 0 |
| C=CC(F)CN | 2 |
| C=NC(C)CF | 6 |
| C[C@@H]1NC[C@@H]1F | 33 |

| isomer | energy |
|---|---|
| CN(C=O)CC=C=O | 0 |
| CNCC(=C=O)C=O | 35 |
| CN1CC(=C=O)C1O | 123 |

| isomer | energy |
|---|---|
| CC1(C)CC=NCO1 | 0 |
| CC(C)=C/C=N\CO | 57 |
| C=C(C)C/C=N\CO | 80 |
| [C-]#[N+]COC(C)(C)C | 95 |

| isomer | energy |
|---|---|
| CO[C@@]1(C)SS[C@H](C)S1 | 0 |
| CO[C@]1(C)S[C@@](C)(S)S1 | 52 |
| COC(C)(S)SC(C)=S | 59 |

| isomer | energy |
|---|---|
| OC#CC1=CC=CCO1 | 0 |
| O/C=C/C1=CC#CCO1 | 132 |
| OC=C=C1C=C=CCO1 | 151 |